Easiest reactions found, calculated (gas phase, electronic energies; products apart; ±3 kJ/mol)

**C=CC(CO)O/C=C/B(O)O**

| product | barrier (kJ/mol) | reaction energy (kJ/mol) | kind |
|---|---|---|---|
| O=CC(C/C=C/CO)B(O)O | 130 | -47 | [3,3] sigmatropic shift |
| C=C[C@H]1CO[C@H](CB(O)O)O1 | 211 | -49 |  |
| OB(O)/C=C/OC1CCOC1 | 311 | -45 |  |
| C=C[C@H]1CO[C@@H](B(O)O)CO1 | 344 | -4 |  |
| C=CB(O)O.C=CC(=O)CO | 391 | 22 |  |

**CC(C=N)C(=O)C(=O)F**

| product | barrier (kJ/mol) | reaction energy (kJ/mol) | kind |
|---|---|---|---|
| C#N.C/C=C(\O)C(=O)F | 160 | 35 | loss of hydrogen cyanide |
| CC1C=NC(=O)C1=O.F | 184 | 32 | loss of hydrogen fluoride |
| C[C@H]1C=N[C@](O)(F)C1=O | 187 | -8 |  |
| CC(C=N)C(=O)F.[C-]#[O+] | 197 | -8 | loss of carbon monoxide |
| C[C@H]1C=N[C@]1(O)C(=O)F | 290 | 56 |  |